Lowest calculated barriers found (electronic energies, gas phase; relative to separate molecules; ±0.03 eV)

C=C/C=C\SC.C=CO

| product | barrier (eV) | reaction energy (eV) | kind |
|---|---|---|---|
| CS/C=C\C(C)CC=O | 1.17 | -1.28 | addition |
| C=CC(CC=O)CSC | 1.32 | -1.15 | addition |
| C=COC/C=C\CSC | 2.38 | -0.37 | addition |